Loss of carbon monoxide: 5 computed examples (electronic energies, gas phase; closed-shell steps only)

barrier in eV
C#CC(C#C)C=O | C#CC=C=C.[C-]#[O+] | 1.78 ± 0.01
O=C(O)C(=O)C1=CC1F | O=C(O)C1=CC1F.[C-]#[O+] | 2.66 ± 0.03
Cc1nsc(C(=O)Cl)n1 | Cc1nsc(Cl)n1.[C-]#[O+] | 2.75 ± 0.03
CC#CCSC(=O)Cl | CC#CCSCl.[C-]#[O+] | 2.99 ± 0.02
C/C(C#N)=C\C=O | C=C(C)C#N.[C-]#[O+] | 3.30 ± 0.02